Loss of formaldehyde, calculated barrier and reaction energy (gas phase, no zero-point energy; products apart; closed-shell steps only)

barrier, reaction energy in kcal/mol
OC=C=CCCO>>C=C/C=C/O.C=O  39.0 ± 0.3  +2.4 ± 0.3
C=C1NCOC1OC>>C=O.CC1=COCN1  52.4 ± 0.6  +16.0 ± 0.6
COc1ccc(CC=C=CCCO)cc1>>C=O.CC=C=CCc1ccc(OC)cc1  95.9 ± 0.6  +19.4 ± 0.6
CCC1(OCCl)NO1>>C=O.CCC(=O)NCl  41.3 ± 0.6  -15.1 ± 0.6
OCC=C=Cc1ccc(C(F)(F)F)cc1>>C=C=Cc1ccc(C(F)(F)F)cc1.C=O  86.9 ± 1.1  +19.4 ± 1.1
C=NCC#CCO>>C#CCN=C.C=O  84.3 ± 0.5  +18.5 ± 0.5
Cc1ccc(C=C=CCO)cc1>>C=C=Cc1ccc(C)cc1.C=O  86.2 ± 0.5  +19.7 ± 0.5
CC=C=COC>>C#CCC.C=O  53.1 ± 0.3  +11.4 ± 0.2
C=C=CCO>>C=C=C.C=O  74.7 ± 0.2  +19.4 ± 0.2